Calculated start, saddle point and product (gas phase, electronic energies; from a machine-learned potential, ±0.4 kcal/mol)

CC([NH3+])CF → C=CCF.[NH4+]

Reactant (Å):
C 1.2 0.6 -0.5
C 0.2 -0.3 0.3
N -0.7 -1.0 -0.7
C -0.7 0.5 1.2
F -1.5 1.3 0.3
H 1.8 -0.0 -1.1
H 0.7 1.3 -1.1
H 1.9 1.1 0.2
H 0.7 -1.1 0.9
H -1.3 -1.7 -0.3
H -1.3 -0.3 -1.2
H -0.1 -1.5 -1.4
H -1.4 -0.1 1.8
H -0.2 1.2 1.8

Transition state (Å), 54.8 kcal/mol above it:
C 1.3 0.7 -0.4
C 0.8 -0.0 0.6
N -1.3 -1.1 -1.2
C -0.2 0.5 1.5
F -0.5 1.8 1.3
H 2.3 0.4 -0.9
H 0.5 0.3 -1.1
H 1.2 1.8 -0.4
H 1.0 -1.1 0.7
H -1.9 -1.7 -0.6
H -1.9 -0.4 -1.6
H -1.0 -1.7 -1.9
H -1.1 -0.1 1.5
H 0.2 0.4 2.5

Product (Å), at 15.6 kcal/mol:
C 1.6 0.2 -0.1
C 1.0 -0.5 0.9
N -1.3 0.1 -1.6
C -0.1 -0.1 1.7
F -1.0 0.8 0.9
H 2.4 -0.2 -0.6
H -0.4 -0.1 -1.2
H 1.2 1.2 -0.3
H 1.5 -1.5 1.2
H -2.1 -0.4 -1.1
H -1.5 1.1 -1.5
H -1.3 -0.1 -2.6
H -0.8 -0.9 2.0
H 0.2 0.5 2.6

Bond lengths, start to saddle to product (Å; atoms in order): C1-H7 1.09, 1.15, 2.27; C2-N3 1.52, 2.94, 3.50; N3-H7 2.73, 2.28, 1.03